Calculated reaction energies (electronic energies, gas phase; relative to separate molecules; ±0.8 kcal/mol)

reaction, reaction energy (kcal/mol)
C=CC=C.CC(=C=O)C(F)(F)F>>C=C[C@H]1CC(=O)[C@]1(C)C(F)(F)F  -26.0
C=CC=C.CC(=C=O)C(F)(F)F>>CC1(C(F)(F)F)CC=CCC1=O  -47.9